Isomers by computed energy, kJ/mol (gas phase, no zero-point energy; best shapes found; machine-learned potential, ±3 kJ/mol)

| isomer | energy |
|---|---|
| CCC(=S)C(O)(F)CC | 0 |
| CC[C@H](S)[C@](C)(F)C=O | 17 |
| CCC(=S)C(C)(F)CO | 30 |
| CC[C@H]1SOC[C@]1(C)F | 50 |

| isomer | energy |
|---|---|
| N=CCC[N+](=O)[O-] | 0 |
| O=[N+]([O-])C1CCN1 | 50 |
| O=NOC1CCN1 | 54 |